Computed activation energies (gas phase, electronic energies; relative to separate molecules; closed-shell steps only)

{"reactant": "CS[C@]1(C)CCC[Si@@H]1C", "reactions_kj_mol": [{"product": "CC1=CCC[SiH]1C.CS", "barrier": 276, "error": 3, "type": "loss of methanethiol"}, {"product": "C=C1CCC[SiH]1C.CS", "barrier": 288, "error": 9, "type": "loss of methanethiol"}, {"product": "CC(=S)CCC[SiH](C)C", "barrier": 355, "error": 9}]}


{"reactant": "C=C(CCS)[SiH2]N", "reactions_kj_mol": [{"product": "C=C(C)[SiH2]N.C=S", "barrier": 172, "error": 2}, {"product": "C=C1CCS[SiH]1N.[H][H]", "barrier": 182, "error": 2, "type": "loss of hydrogen"}, {"product": "CC1([SiH2]N)CCS1", "barrier": 205, "error": 9}, {"product": "N[SiH2]C1CCSC1", "barrier": 238, "error": 2}, {"product": "C=CC(=C)[SiH2]N.S", "barrier": 300, "error": 2, "type": "loss of hydrogen sulfide"}]}


{"reactant": "C[C@H]1P2OC2=C=N[C@@]1(C)F", "reactions_kj_mol": [{"product": "C[C@H]1P2O[C]C2=N[C@@]1(C)F", "barrier": 63, "error": 3, "type": "[1,2] shift of a group"}, {"product": "[C-]#[N+][C@@](C)(F)[C@@H](C)P=C=O", "barrier": 68, "error": 9}, {"product": "C/C=C(/C)F.N#CC1=PO1", "barrier": 75, "error": 3, "type": "retro-[4+2] cycloaddition"}, {"product": "C[C@H]1P=[O+][C-]=C=N[C@@]1(C)F", "barrier": 143, "error": 9, "type": "ring opening"}, {"product": "CC1=PC(O)=C=NC1(C)F", "barrier": 204, "error": 3}]}


{"reactant": "CC#C[Si@H]1N[C@@]1(F)C#N", "reactions_kj_mol": [{"product": "CC#C[SiH](F)C(=N)C#N", "barrier": 114, "error": 3}, {"product": "CC#C/[SiH]=[NH+]\\[C-](F)C#N", "barrier": 160, "error": 9, "type": "ring opening"}, {"product": "CC#C[SiH]1N=C1C#N.F", "barrier": 223, "error": 3, "type": "loss of hydrogen fluoride"}]}


{"reactant": "CCB(C)C(C)=C=O", "reactions_kj_mol": [{"product": "CC#COB(C)CC", "barrier": 165, "error": 2, "type": "[1,3] shift of a group"}, {"product": "C=C.CBC(C)=C=O", "barrier": 191, "error": 2, "type": "loss of ethylene"}]}


{"reactant": "BrC#CC1=NS[C]1.CC(O)(Cl)CO", "reactions_kj_mol": [{"product": "C[C@](O)(Cl)COC(Br)=C=C1[C@@H]2SN12", "barrier": 134, "error": 4}]}